Lowest calculated barriers found (gas phase, electronic energies)

product, barrier, reaction energy (kcal/mol)

CC#CC(=S)C(=O)CCl
CC#CC(=[SH+])/C([O-])=C\Cl	54.8 ± 2.1	41.6 ± 2.1
C=CC1=C(C(=O)CCl)S1	67.4 ± 0.6	12.9 ± 0.7
CC#CC(=S)/C(O)=C\Cl	69.6 ± 0.6	3.8 ± 0.6
CC#CC(=S)/C(O)=C/Cl	74.4 ± 0.6	-2.1 ± 0.6